[R]CC(=O)C(O)B(O)O: calculated barriers for 5 substituents R (electronic energies, gas phase; products apart; closed-shell steps only; lowest routes found; ±3 kJ/mol)

R = carboxymethyl: O=C(O)CCC(=O)C(O)B(O)O → O=CB(O)O.O=CCCC(=O)O

| R | barrier (kJ/mol) | reaction energy (kJ/mol) |
|---|---|---|
| dihydroxyboryl | 396 | 48 |
| acetamido | 447 | 115 |
| carboxymethyl | 457 | 114 |
| H | 457 | 124 |
| methoxymethyl | 458 | 127 |